Computed reactions, easiest found (gas phase, no zero-point energy; products apart; closed-shell steps only)

{
  "reactant": "CC#C/C(C)=N/CCC",
  "reactions_ev": [
    {
      "product": "C=C=C=C(C)NCCC",
      "reaction_energy": 0.39,
      "barrier": 2.43,
      "error": 0.03,
      "type": "[1,5] hydrogen shift"
    },
    {
      "product": "C=NC(=C)C#CC.CC",
      "reaction_energy": 0.98,
      "barrier": 3.24,
      "error": 0.09,
      "type": "loss of ethane"
    },
    {
      "product": "CCCN=C=C=C(C)C",
      "reaction_energy": 0.26,
      "barrier": 3.69,
      "error": 0.03,
      "type": "[1,3] shift of a group"
    }
  ]
}